[1,2] shift of a group: 6 computed examples (electronic energies, gas phase; closed-shell steps only; machine-learned potential)

(barrier, reaction energy; kJ/mol)
O=C(F)CC(=O)[N+](=O)[O-] → O=NOC(=O)CC(=O)F: 126 ± 3, -59 ± 3
CC1=C(Br)C(=N)SNS1 → CC1=C(Br)C(=N)[NH+]([S-])S1: 279 ± 9, +101 ± 3
C=CC(CC)(SC)SC → C=C[C-](CC)[S+](C)SC: 225 ± 9, +131 ± 3
C[SiH2]C1=NC(=C=C=O)C=N1 → C[SiH2]n1c#[n+]cc1C#C[O-]: 164 ± 3, +105 ± 3
C=CCC(=O)CC(=O)[N+](=O)[O-] → C=CCC(=O)CC(=O)ON=O: 125 ± 3, -50 ± 3
CP1CSC1Cl → C=P1(C)SC1Cl: 230 ± 9, +98 ± 2